[1,3] hydrogen shift, calculated reaction energy and barrier (electronic energies, gas phase; closed-shell steps only; from a machine-learned potential)

(reaction energy, barrier; kcal/mol)
O=C1CC[SiH2]C1>>OC1=C[SiH2]CC1  5.0 ± 0.4  65.9 ± 0.4
CCCBC(Cl)C(N)=O>>CCCBC(Cl)C(=N)O  12.7 ± 0.6  49.9 ± 0.6
CC(=O)NCNC(=O)CS(C)=O>>CC(=O)NCN/C(O)=C/S(C)=O  15.6 ± 0.8  61.1 ± 0.8
C/C=C(/PC)N([SiH3])C(C)=O>>C=C(O)N([SiH3])/C(=C\C)PC  23.8 ± 0.7  70.7 ± 0.7
N[C@@]1([C@H](Cl)N=S)CO1>>NC1(/C(Cl)=N\S)CO1  -16.1 ± 2.1  55.0 ± 2.1
CCC1(S)CN=C1C>>C=C1NCC1(S)CC  6.5 ± 0.6  76.8 ± 0.6
CNC(=O)Cc1ccco1>>C[NH2+]/C([O-])=C\c1ccco1  34.9 ± 0.7  73.9 ± 0.7
CCNC(=O)CP(=O)(O)O>>CC/N=C(/O)CP(=O)(O)O  17.8 ± 0.7  48.0 ± 0.7
CC(=O)NCCCO>>C/C(O)=N\CCCO  17.2 ± 0.6  51.0 ± 0.6
COP(=O)(CC(=O)NCS)OC>>COP(O)(=CC(=O)NCS)OC  32.9 ± 0.8  60.4 ± 0.8
CCC/C=C(/O)SC>>CCCCC(=O)SC  -20.5 ± 0.6  50.3 ± 0.6
O=C1NC(=O)C(O)N1>>O=C1N=C(O)NC1O  17.8 ± 0.6  54.9 ± 0.6
CNC(=O)CS>>CN/C(O)=C\S  22.0 ± 0.4  61.3 ± 0.4
NCC1NC(=O)NC1=O>>NCC1NC(=O)N=C1O  16.4 ± 0.6  57.6 ± 0.6
O=C1NC(=O)C(C2CCC2)N1>>O=C1NC(O)=NC1C1CCC1  15.9 ± 0.8  55.9 ± 0.8
CC1=C(O)NCCC1C>>CC1=C([O-])[NH2+]CCC1C  20.7 ± 0.6  40.2 ± 0.6
O=c1cc[nH]c(=O)[nH]1>>O=c1ccnc(O)[nH]1  10.4 ± 0.6  45.5 ± 0.6
CSCNC(=O)CCN>>CSC/N=C(/O)CCN  15.6 ± 0.6  53.7 ± 0.6
O=c1cc(S)[nH]c(=O)[nH]1>>O=c1cc(S)[nH]c(O)n1  18.1 ± 0.6  50.1 ± 0.6
CC(=O)NCN>>C/C(O)=N\CN  14.4 ± 0.4  46.3 ± 0.4
O=C1NC(=O)C(S)N1>>O=C1NC(O)=NC1S  15.6 ± 0.6  56.3 ± 0.6
CC/N=C(/O)C(N)=O>>CCNC(=O)C(N)=O  -20.2 ± 0.6  31.6 ± 0.6
COC(=O)CNC(C)=O>>CO/C(O)=C\NC(C)=O  28.9 ± 0.6  73.5 ± 0.6
O=C1NC(=O)C(c2cccs2)N1>>O=C1NC(O)=NC1c1cccs1  15.8 ± 0.8  56.6 ± 0.8
O=C(CB(O)O)NCS>>OB(O)C/C(O)=N\CS  13.6 ± 0.6  45.4 ± 0.6